Computed reactions, easiest found (gas phase, no zero-point energy; products apart; ±0.5 kcal/mol)

{"reactant": "CC[C@H](C)[C@H](O)P", "reactions_kcal_mol": [{"product": "CCC(C)C=P.O", "barrier": 51, "reaction_energy": 8, "type": "loss of water"}, {"product": "CCC(C)C=O.P", "barrier": 54, "reaction_energy": 11}, {"product": "CCCC.O=CP", "barrier": 90, "reaction_energy": 15}]}